Computed reactions, easiest found (gas phase, no zero-point energy; relative to separate molecules; products apart, ions in contact; closed-shell steps only; from a machine-learned potential, ±0.04 eV)

Reactant: C=CC(Br)CO.O=NC(=O)OO
Product: C=C[C@@H](Br)CO[C@](O)(N=O)OO
Reaction energy: -0.27 eV
Barrier: 1.61 eV

Reactant: CCCC(=N)Br.SNNCCl
Product: CCCC(=N)[SH+]NNCCl.[Br-]
Reaction energy: 1.13 eV
Barrier: 1.24 eV

Reactant: O=C(CCl)CC(=O)c1ccc(C(F)(F)F)cc1
Product: O=C(/C=C(\O)c1ccc(C(F)(F)F)cc1)CCl
Reaction energy: -0.10 eV
Barrier: 2.55 eV

Reactant: O=C(CCl)CC(=O)c1ccc(C(F)(F)F)cc1
Product: C=C(O)c1ccc(C(F)(F)F)cc1.O=C=CCl
Reaction energy: 1.94 eV
Barrier: 2.68 eV